Lowest calculated barriers found (gas phase, no zero-point energy; machine-learned potential, ±9 kJ/mol)

reaction, barrier, reaction energy (kJ/mol)
C[C@H](C(=O)C(=S)N=S)[C@H]1C=N1 -> C[C@@H]1C(=O)C2=NS[C@@H]3[C@H]1N3S2 | 102 | -90